Calculated barriers (gas phase, no zero-point energy; relative to separate molecules; machine-learned potential)

O=C(F)C#COC1CC1
- C=CCC(=C=O)C(=O)F: Ea = 41.1 ± 0.6 kcal/mol
- C1=CC1.O=C=CC(=O)F: Ea = 41.4 ± 0.6 kcal/mol
- OC(F)=C=C1OC12CC2: Ea = 72.0 ± 0.6 kcal/mol


CCCC1=NC=CC1O
- CCCC1N=CC=C1O: Ea = 27.2 ± 0.6 kcal/mol
- CCCC1=C(O)CC=N1: Ea = 29.8 ± 0.6 kcal/mol
- CCCC1(O)C=CC=N1: Ea = 40.1 ± 0.6 kcal/mol
- CCCC1=CC(O)C=N1: Ea = 59.7 ± 0.6 kcal/mol
- CCC[C@@]12N=CC[C@@H]1O2: Ea = 65.8 ± 0.7 kcal/mol
- C[C@@H]1C[C@@]12N=CC[C@@H]2O: Ea = 66.9 ± 0.7 kcal/mol
- OC1CC=NC12CCC2: Ea = 69.9 ± 0.7 kcal/mol


B[C@@H]1C(=O)OC(=O)[C@H]1CN
- NC[C@@H]1C(=O)O[BH2-][C@@H]1C#[O+]: Ea = 20.9 ± 0.7 kcal/mol
- BC1=CC(=O)OC1=O.CN: Ea = 76.7 ± 0.7 kcal/mol


CN[C@@]1(Br)CC[C@H]1SC
- C/[NH+]=C1\CCC1SC.[Br-]: Ea = 16.2 ± 0.7 kcal/mol
- C/[NH+]=C1/CCC1SC.[Br-]: Ea = 16.3 ± 0.7 kcal/mol
- CCC(SC)/C(Br)=N/C: Ea = 96.8 ± 0.7 kcal/mol


C=C1CN(N=C=CS)C1=S
- C=C1CN=C1SC(S)C#N: Ea = 20.4 ± 0.7 kcal/mol
- C=C1CN=C1SN=C=CS: Ea = 32.0 ± 2.1 kcal/mol
- C=C1CN(/N=C/C=S)C1=S: Ea = 46.5 ± 0.7 kcal/mol
- S=C=C1CN=N/C(=C/S)C1: Ea = 48.0 ± 0.7 kcal/mol
- C=C=C.S=C=NN=C=CS: Ea = 64.8 ± 0.7 kcal/mol


C=CNCC#N.NN1C=C1O
- C/C=N\CC#N.NNC=C=O: Ea = 10.5 ± 0.8 kcal/mol
- C=CN(CC#N)C1(O)[CH-][NH+]1N: Ea = 21.6 ± 0.8 kcal/mol